Computed activation energies (gas phase, no zero-point energy; closed-shell steps only; from a machine-learned potential)

reactant: COC(C)/C=C(/C)SC
product: C/C=C/C(C)SC.C=O
barrier: 210 ± 3 kJ/mol

reactant: COC(C)/C=C(/C)SC
product: C.CO/C(C)=C\C(C)=S
barrier: 298 ± 3 kJ/mol

reactant: COC(C)/C=C(/C)SC
product: CC=C=C(C)SC.CO
barrier: 316 ± 3 kJ/mol

reactant: COC(C)/C=C(/C)SC
product: C/C=C/C(C)OC.C=S
barrier: 337 ± 9 kJ/mol

reactant: COC(C)/C=C(/C)SC
product: C=C(/C=C\C)SC.CO
barrier: 340 ± 3 kJ/mol

---

reactant: COCCC(=O)/N=C\CC#N
product: CCOC.N#C/C=C/N=C=O
barrier: 315 ± 3 kJ/mol

---

reactant: CC1CCC[SiH2]O1
product: C=CCCC[SiH2]O
barrier: 277 ± 2 kJ/mol

reactant: CC1CCC[SiH2]O1
product: C/C=C/CC[SiH2]O
barrier: 309 ± 2 kJ/mol

reactant: CC1CCC[SiH2]O1
product: C/C=C\CC[SiH2]O
barrier: 321 ± 2 kJ/mol

reactant: CC1CCC[SiH2]O1
product: CC1CC[CH-][SiH2][OH+]1
barrier: 338 ± 2 kJ/mol

reactant: CC1CCC[SiH2]O1
product: C=CCC(C)O[SiH3]
barrier: 338 ± 2 kJ/mol

reactant: CC1CCC[SiH2]O1
product: CCCCC[SiH]=O
barrier: 359 ± 2 kJ/mol

reactant: CC1CCC[SiH2]O1
product: CCC1CC[SiH2]O1
barrier: 372 ± 2 kJ/mol

reactant: CC1CCC[SiH2]O1
product: C=CO[SiH2]CCC
barrier: 484 ± 2 kJ/mol

reactant: CC1CCC[SiH2]O1
product: C[C@H]1CCC[Si@H]1O
barrier: 487 ± 9 kJ/mol